Computed activation energies (gas phase, electronic energies; relative to separate molecules; closed-shell steps only)

CC1SN[C:1]1=[NH:2].O/[CH:4]=C(\F)C#[N:3] → C[C@H]1SN[C@@:1]12[NH:2][C@H:4](O)C(F)=C=[N:3]2 ([4+2] cycloaddition): formed C1–N3, N2–C4; barrier 1.63 ± 0.04 eV


O=C=C1SC([SH:2])=C1N=[CH2:1] → O=C=C1SC(=[S:2])/C1=N\[CH3:1] ([1,5] hydrogen shift): broken S2–H3; formed C1–H3; barrier 1.10 ± 0.03 eV

C=NC1=C(S)[S:1][C:2]1=C=O → C=NC(C(S)=[S:1])=[C:2]=C=O (ring opening): broken S1–C2; barrier 1.36 ± 0.09 eV

C=NC1=[C:1]([SH:2])[S:3]C1=C=O → C=NC(C(=C=O)[SH:3])=[C:1]=[S:2] (rearrangement): broken C1–S3, S2–H4; formed S3–H4; barrier 2.43 ± 0.03 eV


CC1CC(Cl)=C[C:1](C)([CH3:2])[NH:3]1 → CC(C/C(Cl)=C\[C:1](C)=[CH2:2])[NH2:3] (rearrangement): broken C1–N3, C2–H4; formed N3–H4; barrier 3.15 ± 0.03 eV

CC1N[C:2](C)([CH3:3])C=C(Cl)[CH2:1]1 → CC1N[C:2](C)=CC(Cl)=[CH:1]1.[CH4:3] (loss of methane): broken C1–H4, C2–C3; formed C3–H4; barrier 3.23 ± 0.03 eV

CC1C[C:1](Cl)=[CH:2]C(C)([CH3:3])N1 → C[C@H]1C[C@@H:1](Cl)[C@H:2]2[C@@](C)(N1)[CH2:3]2 (rearrangement): broken C3–H4; formed C1–H4, C2–C3; barrier 3.74 ± 0.09 eV

CC1CC(Cl)=C[C:1](C)([CH3:2])[NH:3]1 → CC1CC(Cl)=C[C:1](C)=[N:3]1.[CH4:2] (loss of methane): broken C1–C2, N3–H4; formed C2–H4; barrier 4.40 ± 0.03 eV


C=CC/C([OH:1])=[CH:2]/C(=O)OC(F)(F)F → C=CCC(=[O:1])[CH2:2]C(=O)OC(F)(F)F ([1,3] hydrogen shift): broken O1–H3; formed C2–H3; barrier 3.16 ± 0.04 eV


CC1([CH2:3][N:2](C)[S:1]C)CC1 → CC1(/[CH:3]=[N:2]/C)CC1.C[SH:1] (loss of methanethiol): broken S1–N2, C3–H4; formed S1–H4; barrier 2.80 ± 0.09 eV

CSN(C)C[C:1]1(C)[CH2:2][CH2:3]1 → CSN(C)C[CH:1](C)[CH:2]=[CH2:3] (rearrangement): broken C1–C3, C2–H4; formed C1–H4; barrier 3.06 ± 0.09 eV

CSN(C)C[C:1]1([CH3:2])C[CH2:3]1 → CSN(C)C[C:1](C[CH3:3])=[CH2:2] (rearrangement): broken C1–C3, C2–H4; formed C3–H4; barrier 3.49 ± 0.09 eV

CSN(C)C[C:1]1(C)[CH2:2][CH2:3]1 → CSN(C)C/[C:1](C)=[CH:2]\[CH3:3] (rearrangement): broken C1–C3, C2–H4; formed C3–H4; barrier 4.53 ± 0.09 eV


C=C=CC1=N[CH2:1][CH2:2][CH2:3][S:4]1 → C=C=CC(N=[CH2:1])=[S:4].[CH2:2]=[CH2:3] (retro-[4+2] cycloaddition): broken C1–C2, C3–S4; barrier 2.40 ± 0.03 eV

C=C=[CH:1]C1=[N:2]CCCS1 → C=C=[C:1]=C1SCCC[NH:2]1 ([1,3] hydrogen shift): broken C1–H3; formed N2–H3; barrier 2.47 ± 0.03 eV

C=C=CC1=NC[CH2:1][CH2:2][S:3]1 → C=C=C/C(=N/C[CH:1]=[CH2:2])[SH:3] (rearrangement): broken C1–H4, C2–S3; formed S3–H4; barrier 3.53 ± 0.09 eV

C=[C:1]=CC1=[N:2]C[CH2:3]CS1 → C=[CH:1]/C=C1/SC[CH:3]2C[N:2]12 (rearrangement): broken C3–H4; formed C1–H4, N2–C3; barrier 3.67 ± 0.03 eV


B[P:2]1C[C:3]1=O.NCCC(F)=[CH2:1] → B[PH:2]C[C:3](=O)/[CH:1]=C(/F)CCN (two become one): broken C1–H4, P2–C3; formed C1–C3, H4–P2; barrier 0.75 ± 0.04 eV

B[P:3]1[CH2:4][C:5]1=O.NC[CH2:2]C(F)=[CH2:1] → B[PH:3][CH:4]=[C:5]=O.NC/[CH:2]=C(/F)[CH3:1] (exchange): broken C2–H6, P3–C5, C4–H7; formed C1–H7, H6–P3; barrier 1.72 ± 0.03 eV


C=C(C)C[CH:1](C)[CH2:2][Cl:3] → C=C(C)C[C:1](C)=[CH2:2].[ClH:3] (loss of hydrogen chloride): broken C1–H4, C2–Cl3; formed Cl3–H4; barrier 2.55 ± 0.02 eV

CC(=[CH2:1])[CH2:2][CH:3](C)[CH2:4]Cl → C/[CH:3]=[CH:4]\Cl.CC([CH3:1])=[CH2:2] (fragmentation): broken C2–C3, C4–H5; formed C1–H5; barrier 2.70 ± 0.02 eV

CC(=[CH2:1])[CH2:2][CH:3](CCl)[CH3:4] → CC([CH3:1])=[CH2:2].ClC[CH:3]=[CH2:4] (fragmentation): broken C2–C3, C4–H5; formed C1–H5; barrier 2.72 ± 0.02 eV

C=C(C)[CH2:1][CH:2](C)[CH2:3][Cl:4] → C=C(C)[CH2:1][CH2:3][CH:2](C)[Cl:4] (rearrangement): broken C1–C2, C3–Cl4; formed C1–C3, C2–Cl4; barrier 3.09 ± 0.02 eV

C=C(C)C[CH:1]([CH3:2])[CH2:3]Cl → C=C(C)C[CH:1]=[CH2:2].Cl[CH3:3] (loss of chloromethane): broken C1–C3, C2–H4; formed C3–H4; barrier 4.90 ± 0.02 eV


CCCC(CC[CH3:1])[SiH2:2]C → CCC[C@H]1CC[CH2:1][Si@H:2]1C.[H:3][H:4] (loss of hydrogen): broken C1–H3, Si2–H4; formed C1–Si2, H3–H4; barrier 3.51 ± 0.03 eV

CCCC([SiH2]C)[CH2:1][CH2:2][CH3:3] → CCCC([SiH2]C)[CH3:1].[CH2:2]=[CH2:3] (loss of ethylene): broken C1–C2, C3–H4; formed C1–H4; barrier 3.91 ± 0.09 eV

CCCC([SiH2]C)[CH2:1][CH2:2][CH3:3] → CCCC([SiH2]C)[CH:1]=[CH2:2].[CH4:3] (loss of methane): broken C1–H4, C2–C3; formed C3–H4; barrier 4.13 ± 0.09 eV


C[NH:1][CH:2]1C=C(N)C[O:3]1 → C/[N:1]=[CH:2]/C=C(/N)C[OH:3] (rearrangement): broken N1–H4, C2–O3; formed O3–H4; barrier 1.88 ± 0.02 eV

CN[CH:1]1[CH:2]=C(N)[CH2:3][O:4]1 → CN[C:1]([CH2:2]C(N)=[CH2:3])=[O:4] (rearrangement): broken C1–H5, C3–O4; formed C2–H5; barrier 3.09 ± 0.09 eV

C[NH:1][CH:2]1OCC(N)=[CH:3]1 → C/[N:1]=[CH:2]/OCC(N)=[CH2:3] (rearrangement): broken N1–H4, C2–C3; formed C3–H4; barrier 3.23 ± 0.09 eV


C[C@@H:1]1[C:2](=O)[C@@:3]1(C)C#CO → C/[CH:1]=[C:3](\C)C#CO.[O+]#[C-:2] (retro-[2+1] cycloaddition): broken C1–C2, C2–C3; barrier 1.25 ± 0.02 eV

C[C@H]1[C@](C)([C:3]#C[OH:4])[C:1]1=[O:2] → C[C@H]1[C@@]2(C)[C@:1]1([OH:2])[C:3]2=C=[O:4] (rearrangement): broken O4–H5; formed C1–C3, O2–H5; barrier 1.54 ± 0.02 eV

C[C@@H:1]1[C:2](=O)[C@@:3]1(C)C#[C:4]O → C[C:1](=[C:2]=O)[C:3](C)=C=[CH:4]O (rearrangement): broken C1–H5, C2–C3; formed C4–H5; barrier 2.46 ± 0.02 eV


CC/C(C)=C(/C)[CH:1](N)[Cl:2] → CC/C(C)=C(/C)[CH:1]=[NH2+].[Cl-:2] (dissociation): broken C1–Cl2; barrier 0.65 ± 0.03 eV

CC/C(C)=C(/C)[CH:1]([NH2:2])[Cl:3] → CC/C(C)=C(/C)[CH:1]=[NH:2].[ClH:3] (loss of hydrogen chloride): broken C1–Cl3, N2–H4; formed Cl3–H4; barrier 0.88 ± 0.03 eV

C/C(=C(\C)[CH:2](N)[Cl:3])[CH2:1]C → CC(/C(C)=[CH:2]/N)=[CH:1]\C.[ClH:3] (loss of hydrogen chloride): broken C1–H4, C2–Cl3; formed Cl3–H4; barrier 1.14 ± 0.03 eV

CC/[C:1](C)=[C:2](/C)[CH:3]([NH2:4])[Cl:5] → CC[C@@H:1](C)[C@:2](C)([CH:3]=[NH:4])[Cl:5] (rearrangement): broken C3–Cl5, N4–H6; formed C1–H6, C2–Cl5; barrier 2.51 ± 0.03 eV

C/C(=C(\C)[CH:2](Cl)[NH2:3])[CH2:1]C → CC(/C(C)=[CH:2]/Cl)=[CH:1]\C.[NH3:3] (loss of ammonia): broken C1–H4, C2–N3; formed N3–H4; barrier 2.85 ± 0.03 eV

C/C(=C(\C)[CH:3](N)Cl)[CH2:2][CH3:1] → CC(/C(C)=[C:3](\N)Cl)=[CH2:2].[CH4:1] (loss of methane): broken C1–C2, C3–H4; formed C1–H4; barrier 3.56 ± 0.09 eV